Loss of isocyanic acid, calculated (gas phase, no zero-point energy; closed-shell steps only; ±0.03 eV)

(barrier; eV)
CC[C@H](Cl)[C@@H](N)OC#N | CCC(Cl)C=N.N=C=O | 0.45
CC[C@H](Cl)[C@@H](N)OC#N | CC/C(Cl)=C/N.N=C=O | 0.81
C=NN[C@]1(F)C[C@@]1(C)C(N)=O | C=NN[C@]1(F)C[C@@H]1C.N=C=O | 3.60
CC(=O)OCC(N)=O | COC(C)=O.N=C=O | 3.85
CC[C@H]1C[C@@H]1N=C=O | CCC1=CC1.N=C=O | 3.95